Easiest reactions found, calculated (gas phase, electronic energies; reactants and products apart; closed-shell steps only; machine-learned potential)

Reactions of CC/C(C)=C(\C)OC#N
1. C=C=C(C)CC.N=C=O; barrier 44.5 ± 0.6 kcal/mol, ΔE 4.8 ± 0.6 kcal/mol
2. C#N.C=C(CC)C(C)=O; barrier 57.5 ± 0.7 kcal/mol, ΔE -2.2 ± 0.6 kcal/mol
3. CCC(C)(C#N)C(C)=O; barrier 60.1 ± 0.7 kcal/mol, ΔE -29.9 ± 0.6 kcal/mol
4. C/C=C(/C)C1(C)OC1=N; barrier 74.6 ± 0.7 kcal/mol, ΔE 9.1 ± 0.6 kcal/mol
5. C=C(CC)C1(C)OC1=N; barrier 75.8 ± 0.6 kcal/mol, ΔE 11.2 ± 0.6 kcal/mol
Reactions of C[C@@](/C=C/O)(SS)[C@@](C)(N)F
1. CC(N)(F)C1(C)C(CO)S1=S; barrier 28.2 ± 0.8 kcal/mol, ΔE 7.6 ± 0.8 kcal/mol
2. C=C(N)C(C)(/C=C/O)SS.F; barrier 40.5 ± 0.8 kcal/mol, ΔE 17.2 ± 0.8 kcal/mol
3. CC(=N)C(C)(/C=C/O)SS.F; barrier 43.5 ± 0.8 kcal/mol, ΔE 15.1 ± 0.8 kcal/mol
4. C[C@@]1([C@@](C)(N)F)C[C@H](O)SS1; barrier 46.5 ± 2.1 kcal/mol, ΔE -13.3 ± 0.8 kcal/mol
5. C/C(=C\CO)SS.C=C(N)F; barrier 67.9 ± 0.8 kcal/mol, ΔE 30.5 ± 0.8 kcal/mol
Reactions of CCCC(S)ON
1. CCCC=S.NO; barrier 41.6 ± 0.5 kcal/mol, ΔE 17.9 ± 0.5 kcal/mol
2. CC/C=C/S.NO; barrier 66.5 ± 0.5 kcal/mol, ΔE 18.7 ± 0.5 kcal/mol
Reactions of CNC(CF)CN1CC1
1. C=C(CN1CC1)NC.F; barrier 66.2 ± 0.6 kcal/mol, ΔE 4.7 ± 0.6 kcal/mol
Reactions of CC/C(S)=N/COCBr
1. C=NC(=S)CC.OCBr; barrier 29.5 ± 0.6 kcal/mol, ΔE 17.0 ± 0.6 kcal/mol
2. C=NC(S)(Br)CC.C=O; barrier 35.5 ± 0.6 kcal/mol, ΔE 21.9 ± 0.6 kcal/mol
3. C/C=C(\S)NCOCBr; barrier 67.8 ± 0.6 kcal/mol, ΔE 7.1 ± 0.6 kcal/mol
Reactions of N/C=C/C=C/P.O=C(Cl)C1CN1
1. N[C@H]1C=C[C@@H](P)[C@@](Cl)([C@@H]2CN2)O1; barrier 17.8 ± 0.8 kcal/mol, ΔE -16.2 ± 0.8 kcal/mol
2. N[C@H]1C=C[C@@H](P)O[C@]1(Cl)[C@@H]1CN1; barrier 28.9 ± 0.8 kcal/mol, ΔE -10.2 ± 0.8 kcal/mol
3. N[C@H]1C=C[C@@H](P)O[C@@]1(Cl)[C@H]1CN1; barrier 29.7 ± 0.8 kcal/mol, ΔE -9.8 ± 0.8 kcal/mol
4. N=C[C@H](/C=C/P)[C@@](O)(Cl)[C@H]1CN1; barrier 35.6 ± 0.8 kcal/mol, ΔE -4.8 ± 0.8 kcal/mol
5. N/C=C/C(CP)O/C(Cl)=C1\CN1; barrier 48.7 ± 0.8 kcal/mol, ΔE 20.5 ± 0.8 kcal/mol
6. N=C/C=C/CP.O/C(Cl)=C1\CN1; barrier 52.6 ± 0.8 kcal/mol, ΔE 32.3 ± 0.8 kcal/mol
7. NC/C=C\[C@H](P)[C@]1(C(=O)Cl)CN1; barrier 60.1 ± 0.8 kcal/mol, ΔE -11.8 ± 0.8 kcal/mol
Reactions of C/C(Cl)=C(\N)Br.C1=NOCC1
1. CC(Cl)(C(=N)Br)N1CCCO1; barrier 40.3 ± 0.8 kcal/mol, ΔE -13.5 ± 0.8 kcal/mol
Reactions of CCCB1C(C)N1C(=O)F
1. CCCB1OC(F)=NC1C; barrier 20.1 ± 0.7 kcal/mol, ΔE -24.5 ± 0.7 kcal/mol
2. CCCB(F)C(C)N=C=O; barrier 20.8 ± 0.7 kcal/mol, ΔE -38.3 ± 0.7 kcal/mol
3. C=CB(CCC)/N=C(\O)F; barrier 30.1 ± 0.7 kcal/mol, ΔE -6.9 ± 0.7 kcal/mol
4. CCCB(N=C=O)C(C)F; barrier 37.3 ± 0.7 kcal/mol, ΔE -26.4 ± 0.7 kcal/mol
5. C=CB(CCC)NC(=O)F; barrier 43.8 ± 0.7 kcal/mol, ΔE -30.9 ± 0.7 kcal/mol
6. CCCB/C(C)=N/C(=O)F; barrier 50.0 ± 0.7 kcal/mol, ΔE 15.8 ± 0.7 kcal/mol
Reactions of Cc1ncoc1Cl.O=C=C1C=NO1
1. CC1=N[C@H]2O[C@]1(Cl)N1OC(=C=O)[C@@H]21; barrier 23.8 ± 0.9 kcal/mol, ΔE -2.9 ± 0.9 kcal/mol
2. C[C@]12N=CO[C@@]1(Cl)N1C=C(O1)C2=O; barrier 32.1 ± 1.0 kcal/mol, ΔE 11.9 ± 0.9 kcal/mol
Reactions of CC(=O)[C@]1(C)C[Si@@H]1C
1. C=[SiH]C/C(C)=C(/C)O; barrier 35.2 ± 0.6 kcal/mol, ΔE 27.8 ± 0.6 kcal/mol
2. C=C(C[SiH2]C)C(C)=O; barrier 44.6 ± 0.6 kcal/mol, ΔE -6.2 ± 0.6 kcal/mol
3. C=C(O)[C@]1(C)C[Si@@H]1C; barrier 66.2 ± 0.6 kcal/mol, ΔE 15.3 ± 0.6 kcal/mol
4. C=C1O[Si@@H](C)C[C@H]1C; barrier 78.5 ± 0.6 kcal/mol, ΔE -38.9 ± 0.6 kcal/mol
5. C=[SiH]C(C)(C)C(C)=O; barrier 84.4 ± 2.1 kcal/mol, ΔE 19.4 ± 0.6 kcal/mol
Reactions of CC/C(CO)=C(\C)O
1. C=C(CC)C(C)=O.O; barrier 32.1 ± 0.3 kcal/mol, ΔE 0.3 ± 0.3 kcal/mol
2. CCC(CO)C(C)=O; barrier 63.9 ± 0.4 kcal/mol, ΔE -9.5 ± 0.3 kcal/mol
3. CC[C@]1([C@H](C)O)CO1; barrier 79.3 ± 0.3 kcal/mol, ΔE 12.2 ± 0.3 kcal/mol
4. C=C=C(CC)CO.O; barrier 82.5 ± 0.3 kcal/mol, ΔE 30.8 ± 0.3 kcal/mol
Reactions of C[C@H]1C[C@@H](C)[C@]1(C)[C@H](C)N
1. CCCC(C)/C(C)=C(/C)N; barrier 67.7 ± 2.1 kcal/mol, ΔE -4.9 ± 0.7 kcal/mol
2. C=CC[C@H](C)[C@@H](C)[C@H](C)N; barrier 67.8 ± 2.1 kcal/mol, ΔE 3.9 ± 0.7 kcal/mol
3. C.C[C@H]1C[C@@H](C)[C@]1(C)C=N; barrier 86.9 ± 2.1 kcal/mol, ΔE 15.3 ± 0.7 kcal/mol
4. C=CC[C@@H](C)[C@H](C)[C@H](C)N; barrier 95.2 ± 0.7 kcal/mol, ΔE 3.8 ± 0.7 kcal/mol